[1,3] hydrogen shift, calculated reaction energy and barrier (gas phase, no zero-point energy; closed-shell steps only; from a machine-learned potential)

reaction energy, barrier in kcal/mol
C#C[C@H]1C(Cl)=C=NN[C@H]1O>>C#C[C@H]1C(Cl)=C=N[N-][C@H]1[OH2+]  55.9 ± 0.7  61.7 ± 0.7
C=C(O)NC(C)CO>>CC(=O)NC(C)CO  -25.6 ± 0.6  42.4 ± 0.6
C/C=C(\F)C(=O)CC(C)Cl>>C/C=C(F)/C(O)=C/C(C)Cl  7.9 ± 0.7  73.0 ± 0.7
CC(N)([O-])Cc1ccccc1>>CC(N)(O)[CH-]c1ccccc1  10.5 ± 0.8  36.0 ± 0.8
N/C(NS)=C(Cl)\C(=C\S)CO>>[NH3+]/C([N-]S)=C(Cl)\C(=C\S)CO  38.2 ± 0.8  52.2 ± 0.8
CCC(=O)CC(C)C>>CC/C(O)=C/C(C)C  12.5 ± 0.3  74.2 ± 0.3
CC(N)([O-])CC(F)(F)F>>CC(N)(O)[CH-]C(F)(F)F  12.2 ± 0.7  32.1 ± 0.7
N#CCP(=O)(O)O>>N#CCP(=O)([O-])[OH2+]  31.9 ± 0.5  46.9 ± 0.5
CC(N)([O-])Cc1ccco1>>[CH2-]C(N)(O)Cc1ccco1  30.3 ± 0.7  43.9 ± 0.7
O=P(O)(O)CCCl>>OP(O)(O)=CCCl  38.0 ± 0.5  61.4 ± 0.5
CB[C@](C)(F)C(=O)[C@@H](C)Cl>>CBC(C)(F)/C(O)=C(/C)Cl  12.3 ± 0.7  74.9 ± 0.7
C=C(Cl)S/C(S)=C\C>>C=C(Cl)SC(=S)CC  -6.8 ± 0.6  52.1 ± 0.6
CC(=O)NC(O)(O)CCN>>C/C(O)=N\C(O)(O)CCN  17.3 ± 0.7  53.7 ± 0.7
CS(=O)CC(C)(N)[O-]>>C/S([O-])=C/C(C)(N)O  11.6 ± 0.6  36.9 ± 0.6
C=C=C(N)SC(O)CC>>C=CC(=N)SC(O)CC  -22.4 ± 0.6  51.3 ± 0.6
CC(=O)CCC(C)(N)[O-]>>[CH2-]C(N)(O)CCC(C)=O  30.0 ± 0.6  43.9 ± 0.6
C=C(O)C1=C(N)CN1>>CC(=O)C1=C(N)CN1  -13.6 ± 0.6  54.0 ± 0.6
O=P(O)(O)CC1CCC1>>OP(O)(O)=CC1CCC1  44.1 ± 0.6  67.4 ± 0.6
NCOC(=O)CBr>>NCO/C(O)=C\Br  28.1 ± 0.5  69.6 ± 0.5
O=P(O)(O)CC(F)F>>OP(O)(O)=CC(F)F  36.1 ± 0.6  60.9 ± 0.6
C=C(S)C(C)(O)C(C)C>>CC(=S)C(C)(O)C(C)C  -6.1 ± 0.6  57.5 ± 0.6
C/C=C/C(C=O)CO>>C/C=C/C(=C\O)CO  6.5 ± 0.3  71.3 ± 0.3
CC(N)([O-])Cc1cccs1>>[CH2-]C(N)(O)Cc1cccs1  32.0 ± 0.7  45.6 ± 0.7
O=P(O)(O)CC(F)(F)F>>OP(O)(O)=CC(F)(F)F  35.1 ± 0.6  59.2 ± 0.6
C=C=NCCCC(=C)NS>>C=C=NCCC/C(C)=N\S  -6.5 ± 0.7  60.1 ± 0.7